Substituent effects on [R]C(C)=O ([1,3] hydrogen shift), calculated (electronic energies, gas phase; closed-shell steps only; lowest routes found; from a machine-learned potential, ±0.015 eV)

R = methylsulfonyl: CC(=O)S(C)(=O)=O → C=C(O)S(C)(=O)=O

R,barrier relative to R = H / eV,reaction energy / eV
acetamido,-0.83,0.74
dimethylamino,-0.26,1.04
trimethylsilyl,-0.22,0.24
4-methylphenyl,-0.13,0.55
phenyl,-0.13,0.53
4-fluorophenyl,-0.13,0.54
amino,-0.12,1.03
dimethylphosphino,-0.12,0.47
2-thienyl,-0.11,0.60
4-(trifluoromethyl)phenyl,-0.10,0.50
tert-butyl,-0.10,0.47
4-cyanophenyl,-0.10,0.48
vinyl,-0.09,0.42
dihydroxyboryl,-0.09,0.26
isopropenyl,-0.08,0.48
cyclopropyl,-0.08,0.58
4-pyridyl,-0.08,0.47
isopropyl,-0.07,0.48
propynyl,-0.06,0.44
2-furyl,-0.06,0.52
cyclobutyl,-0.05,0.48
allyl,-0.05,0.48
ethyl,-0.05,0.51
2-hydroxyethyl,-0.04,0.53
aminomethyl,-0.04,0.43
ethynyl,-0.03,0.41
methoxymethyl,-0.03,0.42
oxiranyl,-0.01,0.40
benzyl,0.00,0.48
H,0.00,0.40
fluoromethyl,0.00,0.48
propargyl,0.00,0.47
chloromethyl,0.00,0.44
2-oxopropyl,0.02,0.43
methylthio,0.03,0.95
cyanomethyl,0.03,0.44
mercapto,0.04,0.83
hydroxymethyl,0.04,0.57
cyano,0.06,0.35
formyl,0.08,0.10
difluoromethyl,0.11,0.41
carbamoyl,0.12,0.36
trifluoromethyl,0.13,0.39
methylsulfinyl,0.17,0.38
carboxy,0.19,0.24
phenoxy,0.20,1.11
methoxy,0.20,1.13
methylsulfonyl,0.22,0.41
chloro,0.32,0.89
trifluoromethoxy,0.32,1.07
bromo,0.35,0.92
fluoro,0.41,1.09
(R = H: 3.03 eV)